Computed reactant, transition state and product (gas phase, no zero-point energy; machine-learned potential, ±0.7 kcal/mol)

NC[C@@H](O)S[C@@H](F)C(N)=O → N.NC[C@H]1OC(=O)[C@H](F)S1 (loss of ammonia)

Start (Å)
N 0.22 -0.97 2.77
C -0.75 -0.06 2.16
C -0.54 0.01 0.66
O -1.65 0.65 0.11
S 1.04 0.90 0.38
C 1.53 0.26 -1.22
F 1.68 -1.12 -1.19
C 0.55 0.64 -2.33
N -0.42 -0.29 -2.58
O 0.62 1.71 -2.87
H 1.15 -0.59 2.71
H 0.00 -1.10 3.75
H -1.75 -0.45 2.31
H -0.73 0.96 2.57
H -0.40 -1.00 0.28
H -1.61 0.53 -0.85
H 2.49 0.71 -1.46
H -0.22 -1.25 -2.34
H -0.95 -0.14 -3.42

Saddle point (Å), 40.3 kcal/mol above the start
N 0.06 -0.15 3.20
C -0.69 0.36 2.05
C -0.26 -0.33 0.77
O -0.96 0.06 -0.31
S 1.56 0.14 0.49
C 1.49 -0.07 -1.25
F 1.51 -1.42 -1.64
C 0.26 0.57 -1.90
N -0.67 -0.46 -2.56
O 0.17 1.71 -2.23
H 0.99 0.25 3.22
H -0.38 0.12 4.06
H -1.74 0.10 2.20
H -0.63 1.44 1.90
H -0.23 -1.41 0.93
H -1.17 -0.65 -1.62
H 2.37 0.40 -1.69
H -0.17 -1.26 -2.92
H -1.23 0.01 -3.27

Product (Å), 4.8 kcal/mol from the start
N -0.05 -0.28 3.00
C -0.54 0.61 1.95
C -0.09 0.08 0.61
O -0.53 0.99 -0.40
S 1.73 0.00 0.50
C 1.67 0.48 -1.21
F 1.78 -0.58 -2.09
C 0.30 1.14 -1.44
N -1.07 -1.69 -2.00
O 0.01 1.72 -2.43
H 0.89 -0.03 3.27
H -0.63 -0.21 3.82
H -1.63 0.61 1.96
H -0.20 1.65 2.05
H -0.51 -0.90 0.39
H -1.63 -2.52 -2.08
H 2.47 1.18 -1.45
H -0.19 -1.88 -2.46
H -1.53 -0.97 -2.55

Bond lengths, start to saddle to product (Å; atoms in order): O4–H16 0.96, 1.50, 4.04; C8–N9 1.37, 1.54, 3.19; O4–C8 3.28, 2.06, 1.34; N9–H16 2.25, 1.09, 1.01